Easiest reactions found, calculated (gas phase, electronic energies; relative to the pair in contact; products in contact)

From COC1CO1.C[S-]
- COC([O-])CSC: Ea = 49 ± 2 kJ/mol, ΔE = -97 ± 2 kJ/mol
- C=COC.CS[O-]: Ea = 169 ± 2 kJ/mol, ΔE = 3 ± 2 kJ/mol
- CSC.O=CC[O-]: Ea = 243 ± 2 kJ/mol, ΔE = -46 ± 2 kJ/mol

* * *

From C[S-].N#CCC1CO1
- CSCC([O-])CC#N: Ea = 41 ± 2 kJ/mol, ΔE = -80 ± 2 kJ/mol
- CSC(C[O-])CC#N: Ea = 67 ± 3 kJ/mol, ΔE = -47 ± 2 kJ/mol
- C=C([O-])CC#N.CS: Ea = 191 ± 9 kJ/mol, ΔE = -88 ± 2 kJ/mol
- CS.N#CC/C=C/[O-]: Ea = 206 ± 9 kJ/mol, ΔE = -69 ± 2 kJ/mol
- C=CCC#N.CS[O-]: Ea = 272 ± 9 kJ/mol, ΔE = -1 ± 2 kJ/mol

* * *

From BrC1CO1.C[S-]
- CSCC=O.[Br-]: Ea = 27 ± 2 kJ/mol, ΔE = -267 ± 2 kJ/mol
- CSC1CO1.[Br-]: Ea = 58 ± 2 kJ/mol, ΔE = -151 ± 2 kJ/mol  (substitution at carbon)
- CS.[Br-].[C]1CO1: Ea = 77 ± 2 kJ/mol, ΔE = 55 ± 2 kJ/mol  (loss of bromide)
- CSC(Br)C[O-]: Ea = 86 ± 2 kJ/mol, ΔE = -67 ± 2 kJ/mol
- CS.[O-]/C=C/Br: Ea = 127 ± 2 kJ/mol, ΔE = -80 ± 2 kJ/mol

* * *

From C[S-].FC(F)C1CO1
- CSCC([O-])C(F)F: Ea = 45 ± 2 kJ/mol, ΔE = -62 ± 2 kJ/mol
- CSC(C[O-])C(F)F: Ea = 66 ± 2 kJ/mol, ΔE = -41 ± 2 kJ/mol
- C=C([O-])C(F)F.CS: Ea = 188 ± 9 kJ/mol, ΔE = -91 ± 2 kJ/mol

* * *

From C[S-].c1csc(C2CO2)c1
- CSCC([O-])c1cccs1: Ea = 53 ± 3 kJ/mol, ΔE = -71 ± 3 kJ/mol
- CSC(C[O-])c1cccs1: Ea = 69 ± 3 kJ/mol, ΔE = -53 ± 3 kJ/mol
- CS.[O-]/C=C\c1cccs1: Ea = 185 ± 9 kJ/mol, ΔE = -123 ± 3 kJ/mol

* * *

From C=[NH2+].OCC1CO1
- [NH3+]COCC1CO1: Ea = 84 ± 2 kJ/mol, ΔE = -81 ± 2 kJ/mol  (addition)
- OCC1C[NH2+]CO1: Ea = 90 ± 2 kJ/mol, ΔE = -178 ± 2 kJ/mol

* * *

From C=[NH2+].COC1CO1
- C/[O+]=C/COCN: Ea = 22 ± 2 kJ/mol, ΔE = 3 ± 2 kJ/mol
- COC1COC[NH2+]1: Ea = 39 ± 2 kJ/mol, ΔE = -107 ± 2 kJ/mol
- C=N.CO/C=[O+]\C: Ea = 168 ± 2 kJ/mol, ΔE = -27 ± 2 kJ/mol
- C=[NH+]CC(O)OC: Ea = 199 ± 2 kJ/mol, ΔE = -118 ± 2 kJ/mol

* * *

From C=[NH2+].NCC1CO1
- C=N.[NH3+]CC1CO1: Ea = 6 ± 2 kJ/mol, ΔE = -2 ± 2 kJ/mol  (hydrogen transfer between molecules)
- NCC1COC[NH2+]1: Ea = 140 ± 2 kJ/mol, ΔE = -116 ± 2 kJ/mol

* * *

From C=[NH2+].c1ccc(C2CO2)cc1
- C1=C[C@]2([C@@H]3CO3)C=C[C@H]1[NH2+]C2: Ea = 103 ± 3 kJ/mol, ΔE = 48 ± 3 kJ/mol  ([4+2] cycloaddition)
- [NH2+]=CC1(C2CO2)C=CCC=C1: Ea = 213 ± 3 kJ/mol, ΔE = 41 ± 3 kJ/mol  (addition)

* * *

From C[O-].c1ccc(CC2CO2)cc1
- CO.[O-]C/C=C/c1ccccc1: Ea = 41 ± 2 kJ/mol, ΔE = -110 ± 2 kJ/mol
- COC(C[O-])Cc1ccccc1: Ea = 46 ± 2 kJ/mol, ΔE = -90 ± 2 kJ/mol
- CO.c1ccc([CH-]C2CO2)cc1: Ea = 60 ± 2 kJ/mol, ΔE = 2 ± 2 kJ/mol  (hydrogen transfer between molecules)
- C=C([O-])Cc1ccccc1.CO: Ea = 179 ± 9 kJ/mol, ΔE = -172 ± 2 kJ/mol
- C=CCc1ccccc1.CO[O-]: Ea = 230 ± 2 kJ/mol, ΔE = 160 ± 2 kJ/mol
- [CH2-]OC(Cc1ccccc1)OC: Ea = 246 ± 2 kJ/mol, ΔE = 59 ± 2 kJ/mol

* * *

From C#CC1CO1.C[O-]
- CO.[CH-]=C=C1CO1: Ea = 10 ± 1 kJ/mol, ΔE = 4 ± 1 kJ/mol  (hydrogen transfer between molecules)
- C#CC([O-])COC: Ea = 35 ± 1 kJ/mol, ΔE = -124 ± 1 kJ/mol
- [CH-]=C(OC)C1CO1: Ea = 36 ± 1 kJ/mol, ΔE = -34 ± 1 kJ/mol  (addition)

* * *

From COCC1CO1.C[O-]
- COCC([O-])COC: Ea = 38 ± 1 kJ/mol, ΔE = -99 ± 1 kJ/mol
- CO.COC[C-]1CO1: Ea = 47 ± 1 kJ/mol, ΔE = 46 ± 1 kJ/mol  (hydrogen transfer between molecules)
- COCC(C[O-])OC: Ea = 49 ± 1 kJ/mol, ΔE = -84 ± 1 kJ/mol
- CO.CO/C=C/C[O-]: Ea = 54 ± 1 kJ/mol, ΔE = -38 ± 1 kJ/mol
- COC[CH-]OCOC: Ea = 173 ± 1 kJ/mol, ΔE = 48 ± 1 kJ/mol
- C=C([O-])COC.CO: Ea = 175 ± 8 kJ/mol, ΔE = -177 ± 2 kJ/mol
- CO.COC/C=C/[O-]: Ea = 179 ± 8 kJ/mol, ΔE = -200 ± 1 kJ/mol
- CO.COC/C=C\[O-]: Ea = 193 ± 8 kJ/mol, ΔE = -168 ± 1 kJ/mol